Computed barriers for different R in [R]CC(=O)F with methanethiol (gas phase, no zero-point energy; reactants and products apart; lowest routes found; from a machine-learned potential, ±0.6 kcal/mol)

R = hydroxy: CS.O=C(F)CO → CSC(=O)CO.F

barrier, reaction energy (kcal/mol)
- bromo  31.1  -6.7
- 4-chlorophenyl  31.7  -5.7
- fluoro  31.9  -6.7
- chloro  32.0  -6.8
- dimethylphosphino  32.7  -5.8
- difluoromethyl  32.8  -5.8
- ethyl  33.2  -4.1
- hydroxy  33.8  -5.7
- dimethylamino  34.1  -6.0
- trifluoromethyl  34.3  -5.7
- methyl  34.3  -3.7
- carboxymethyl  34.9  -4.5
- acetamido  36.0  -5.5